Calculated barriers (gas phase, electronic energies; closed-shell steps only; machine-learned potential)

reaction, barrier (kcal/mol)
C=C1OC(C)=C(C)C1N -> CC1=C(C)C(=N)C(C)O1 | 64.9 ± 0.6
C=C1OC(C)=C(C)C1N -> CC1=C(C)[C@H]2N[C@@]2(C)O1 | 68.7 ± 0.7
C=C1OC(C)=C(C)C1N -> C=C1O[C@H](C)[C@@]2(C)N[C@@H]12 | 85.4 ± 0.7
C[C@H]1C[C@H](F)[C@@]1(C)SN -> C[C@H]1C=C[C@@]1(C)SN.F | 63.8 ± 0.6
C[C@H]1C[C@H](F)[C@@]1(C)SN -> C/C=C(/C)SN.C=CF | 65.3 ± 2.1
C[C@H]1C[C@H](F)[C@@]1(C)SN -> CC(=S)[C@@H](C)C[C@@H](N)F | 82.0 ± 2.1
C=C(N)CCC(=N)O -> C=C(N)CCC(N)=O | 34.2 ± 0.6
C=C(N)CCC(=N)O -> CC1(N)CCC(=O)N1 | 38.2 ± 0.6
C=C(N)CCC(=N)O -> C=C1CCC(N)(O)N1 | 54.4 ± 0.6
C=C(N)CCC(=N)O -> NC1CCC(=O)NC1 | 70.3 ± 0.6
C=C(N)CCC(=N)O -> C=C(N)CC.N=C=O | 86.4 ± 0.6